Loss of hydrogen: 12 computed examples (gas phase, electronic energies; products apart; closed-shell steps only)

barrier, reaction energy in kJ/mol
CC1=C(O)OCC1(C)CN → C=C1C(=O)OCC1(C)CN.[H][H]: 245 ± 3, 54 ± 3
C/C(O)=C(\O)CS → C=C(O)C(=O)CS.[H][H]: 285 ± 2, 88 ± 2
CC(C)OCC(N)S → CC(C)OCC(N)=S.[H][H]: 302 ± 2, 60 ± 2
C[SiH](C)C → C=[Si](C)C.[H][H]: 368 ± 2, 238 ± 1
C/C(F)=C(\C)[SiH3] → C=C(F)C(C)=[SiH2].[H][H]: 335 ± 2, 233 ± 2
C=NCCC(C)(CF)CF → [C-]#[N+]CCC(C)(CF)CF.[H][H]: 380 ± 3, 125 ± 3
NC1CCCCS1 → N=C1CCCCS1.[H][H]: 416 ± 9, 115 ± 2
CS/N=C/O → CSN=C=O.[H][H]: 360 ± 1, 74 ± 2
CC(C)C(S)C(C)C → CC(C)=C(S)C(C)C.[H][H]: 494 ± 3, 149 ± 2
CCOC(C)C[SiH3] → C[C@@H]1C[SiH2][C@H](C)O1.[H][H]: 341 ± 2, 63 ± 2
OC1[C@@H]2CO[C@H]1CO2 → O=C1[C@@H]2CO[C@H]1CO2.[H][H]: 402 ± 1, 139 ± 1
CNC(C)(F)F → C=NC(C)(F)F.[H][H]: 433 ± 2, 148 ± 2